Loss of ethylene: 6 computed examples (gas phase, no zero-point energy; products apart, ions in contact; closed-shell steps only; ±0.6 kcal/mol)

(barrier, reaction energy; kcal/mol)
CCC(O)(CCl)N=O → C=C.O/N=C(\O)CCl: 43.5, +7.5
CCSC1=CCCS1 → C=C.S=C1CCCS1: 45.3, +17.0
CC[C@@H]1C(S)=NC[C@H]1O → C=C.OC1C=C(S)NC1: 63.3, +34.7
CCOC(N)C(C)C → C=C.CC(C)C(N)O: 73.0, +18.3
NCC/C([O-])=C/C(=O)CBr → C=C.N/C([O-])=C/C(=O)CBr: 76.3, +12.5
CCCC(C)[Si](C)(C)C → C=C.CC(C)[Si](C)(C)C: 113.1, +25.1